Calculated reactions, lowest barriers found (gas phase, no zero-point energy; relative to separate molecules; products apart, ions in contact; closed-shell steps only; from a machine-learned potential, ±0.8 kcal/mol)

C=C=C(CF)C(=O)/N=C(/C)Cl
  CC(Cl)(CC#CCF)N=C=O   activation energy 35 kcal/mol; energy change -5 kcal/mol
  C#C/C(CF)=C([O-])\[NH+]=C(\C)Cl   activation energy 58 kcal/mol; energy change 33 kcal/mol
  C#CC(=C)C(=O)/N=C(/C)Cl.F   activation energy 65 kcal/mol; energy change 13 kcal/mol


CC(=[SH+])Cc1ccc(C)cc1
  Cc1ccc(C2[SH+]C2C)cc1   activation energy 30 kcal/mol; energy change 2 kcal/mol
  Cc1ccc([C+](C)CS)cc1   activation energy 40 kcal/mol; energy change 1 kcal/mol
  CC#[S+].Cc1ccc(C)cc1   activation energy 67 kcal/mol; energy change 15 kcal/mol


C/C=C/C(COCS)OC
  C/C=C/C(CO)OC.C=S   activation energy 40 kcal/mol; energy change 17 kcal/mol
  C=O.CC/C=C/COCS   activation energy 49 kcal/mol; energy change 11 kcal/mol
  C=O.CC/C=C\COCS   activation energy 55 kcal/mol; energy change 14 kcal/mol
  CO[C@@H]1COCS[C@@H](C)C1   activation energy 64 kcal/mol; energy change -15 kcal/mol
  C=C/C=C/COCS.CO   activation energy 85 kcal/mol; energy change 15 kcal/mol


CC1=NCC=N1.CC1NCN1N
  CC1=N[C@@H]([C@@]2(C)NCN2N)CN1   activation energy 60 kcal/mol; energy change -22 kcal/mol
  CC1=N[C@@H](C[C@H]2NCN2N)CN1   activation energy 67 kcal/mol; energy change -17 kcal/mol